Easiest reactions found, calculated (gas phase, no zero-point energy; reactants and products apart; closed-shell steps only; from a machine-learned potential)

Reactions of C=C[C@H](S/C=C/[C@H]1CO1)c1ccncc1

| product | barrier (kcal/mol) | reaction energy (kcal/mol) |
|---|---|---|
| S=C[C@H](C/C=C/c1ccncc1)[C@H]1CO1 | 28 ± 1 | -4 ± 1 |

Reactions of CCC(=O)P1C=CNC1C#N

| product | barrier (kcal/mol) | reaction energy (kcal/mol) |
|---|---|---|
| CCC(=O)p1ccnc1.[C-]#[NH+] | 55 ± 1 | +37 ± 1 |
| CC\C([O-])=P/C=C\[NH+]=C\C#N | 57 ± 2 | +28 ± 2 |
| CCC=O.N#CC1N=CC=P1 | 59 ± 1 | +22 ± 1 |
| CC/C([O-])=P/C=C\[NH+]=C/C#N | 61 ± 2 | +25 ± 1 |
| CC/C([O-])=P/C=C\[NH+]=C\C#N | 64 ± 2 | +27 ± 1 |
| CC[C@]12OC(=N)[C@@H]3N=C[C@H]1P32 | 75 ± 1 | +7 ± 1 |

Reactions of B[C@H]([SiH3])[C@@]1(CC)CCN=C1C

| product | barrier (kcal/mol) | reaction energy (kcal/mol) |
|---|---|---|
| BC([SiH3])C1=C(C)NCC1.C=C | 64 ± 1 | +31 ± 1 |
| BCC.CC1=NCC/C1=C\[SiH3] | 74 ± 2 | +24 ± 1 |
| BC([SiH3])C1=C(C)N=CC1.CC | 78 ± 1 | +18 ± 1 |
| BC([SiH3])/C(CC)=C(C)\N=C/C | 124 ± 1 | +18 ± 1 |

Reactions of C=CC(S/C=C/C(N)=O)C(N)=O

| product | barrier (kcal/mol) | reaction energy (kcal/mol) |
|---|---|---|
| NC(=O)/C=C/CC(C=S)C(N)=O | 29 ± 1 | -3 ± 1 |
| C=CC(S/C=C/C(=N)O)C(N)=O | 50 ± 1 | +13 ± 1 |
| C=CCS/C=C/C(N)=O.N=C=O | 84 ± 1 | +14 ± 1 |

Reactions of CO[C@H]1CCC[C@@H](N[N+](=O)[O-])C1

| product | barrier (kcal/mol) | reaction energy (kcal/mol) |
|---|---|---|
| CO[C@H]1CCC[C@@H](/N=[N+](\[O-])O)C1 | 38 ± 1 | +8 ± 1 |
| COC1CCCC(=N)C1.O=NO | 58 ± 1 | 0 ± 1 |
| COC1C=CCCC1.N=[N+]([O-])O | 60 ± 1 | +32 ± 1 |

Reactions of CCC(C)(S)/C(=C\OC)PC

| product | barrier (kcal/mol) | reaction energy (kcal/mol) |
|---|---|---|
| CCC(C)(S)/C(COC)=P\C | 54 ± 1 | +7 ± 1 |
| C/C=C(C)\C(=C/OC)PC.S | 61 ± 1 | +16 ± 1 |
| CC[C@](C)(S)[C@@H]1[C@@H](OC)P1C | 61 ± 1 | -1 ± 1 |
| CC.CO/C=C(/PC)C(C)=S | 75 ± 1 | +13 ± 1 |

Reactions of CN(CS)OCS

| product | barrier (kcal/mol) | reaction energy (kcal/mol) |
|---|---|---|
| C[NH+](C[S-])OCS | 33 ± 1 | +22 ± 1 |
| C=S.CN(O)CS | 42 ± 1 | +19 ± 1 |
| C=NCS.OCS | 57 ± 1 | -15 ± 1 |
| CN(S)COCS | 58 ± 1 | -23 ± 1 |
| C/N=C/S.OCS | 61 ± 1 | -22 ± 1 |

Reactions of C/C=C(\C)C(N)N(S)CC

| product | barrier (kcal/mol) | reaction energy (kcal/mol) |
|---|---|---|
| C/C=C(C)/C=N/CC.NS | 57 ± 1 | +10 ± 1 |
| CC[C@]1(C)[C@@H](C)N(S)[C@@H]1N | 96 ± 1 | -5 ± 1 |

Reactions of FC1=C2CN2C=C1

| product | barrier (kcal/mol) | reaction energy (kcal/mol) |
|---|---|---|
| C=C1N=CC=C1F | 7 ± 1 | -44 ± 1 |
| FC1=CCN2C=C12 | 62 ± 1 | +39 ± 1 |

Reactions of CC1C[SiH2]/C1=C\S

| product | barrier (kcal/mol) | reaction energy (kcal/mol) |
|---|---|---|
| C[C@H]1C[SiH2][C@H]1C=S | 48 ± 1 | -2 ± 1 |
| C[C@H]1C[SiH2][C@@H]1C=S | 48 ± 1 | -3 ± 1 |

Reactions of COO[C@H]1CCC[C@@H](O)C1

| product | barrier (kcal/mol) | reaction energy (kcal/mol) |
|---|---|---|
| C=O.O[C@H]1CCC[C@@H](O)C1 | 45 ± 2 | -45 ± 1 |
| COOC(C)CCCC=O | 91 ± 1 | +11 ± 1 |

Reactions of CSC(=S)S.O=C1CC2NP12

| product | barrier (kcal/mol) | reaction energy (kcal/mol) |
|---|---|---|
| CSC(=S)SC(=O)CC1NP1 | 39 ± 1 | -16 ± 1 |